Calculated start, saddle point and product (gas phase, electronic energies; ±0.8 kcal/mol)

CC(C)(C)C(=O)/C=C\C(O)S → CC(C)(C)C(=O)/C=C\C=S.O (loss of water)

Reactant (Å):
C 0.39 2.35 1.76
O -0.97 2.60 2.04
C 0.76 0.90 2.01
C 0.43 -0.12 1.20
C -0.35 0.03 -0.05
O -1.05 1.00 -0.25
S 1.42 3.35 2.87
C -0.24 -1.09 -1.08
C 1.24 -1.32 -1.43
C -0.84 -2.37 -0.48
C -1.02 -0.71 -2.34
H 0.62 2.61 0.73
H -1.44 2.17 1.30
H 1.32 0.68 2.91
H 0.76 -1.11 1.47
H 1.00 4.52 2.39
H 1.31 -2.12 -2.17
H 1.82 -1.61 -0.56
H 1.68 -0.42 -1.86
H -0.28 -2.72 0.39
H -0.81 -3.16 -1.23
H -1.87 -2.22 -0.19
H -0.62 0.20 -2.78
H -0.94 -1.52 -3.07
H -2.07 -0.55 -2.11

Transition state (Å), 39 kcal/mol above it:
C 0.78 2.35 1.63
O -0.68 2.65 1.97
C 1.05 0.91 1.93
C 0.60 -0.11 1.18
C -0.24 0.07 -0.03
O -0.88 1.10 -0.23
S 1.51 3.61 2.65
C -0.28 -1.08 -1.03
C 1.15 -1.50 -1.39
C -1.01 -2.26 -0.38
C -1.02 -0.65 -2.28
H 0.87 2.55 0.56
H -1.20 2.63 1.15
H 1.66 0.71 2.81
H 0.88 -1.11 1.45
H -0.24 3.60 2.45
H 1.11 -2.29 -2.14
H 1.70 -1.87 -0.53
H 1.71 -0.66 -1.82
H -0.51 -2.61 0.52
H -1.06 -3.09 -1.08
H -2.03 -1.98 -0.11
H -0.53 0.20 -2.76
H -1.06 -1.48 -2.99
H -2.04 -0.35 -2.05

Product (Å), at 4 kcal/mol:
C 1.40 2.29 1.58
O -1.75 2.43 2.19
C 1.31 0.88 1.92
C 0.67 -0.07 1.22
C -0.12 0.16 -0.02
O -0.72 1.20 -0.22
S 2.23 3.36 2.48
C -0.17 -0.99 -1.03
C 1.26 -1.42 -1.37
C -0.93 -2.16 -0.40
C -0.89 -0.52 -2.29
H 0.91 2.62 0.67
H -1.49 2.13 1.31
H 1.86 0.59 2.81
H 0.76 -1.09 1.56
H -2.35 3.16 2.04
H 1.23 -2.24 -2.09
H 1.80 -1.77 -0.49
H 1.83 -0.60 -1.81
H -0.43 -2.56 0.47
H -1.02 -2.96 -1.14
H -1.94 -1.86 -0.11
H -0.38 0.33 -2.74
H -0.91 -1.34 -3.01
H -1.91 -0.22 -2.07

Bond lengths, start to saddle to product (Å; atoms in order): C1–O2 1.41, 1.53, 3.22; S7–H16 1.34, 1.76, 4.61; O2–H16 2.78, 1.15, 0.96